Calculated reaction path (gas phase, electronic energies; ±0.5 kcal/mol)

OCC#Cc1ccccc1 → C(=C1/CO1)/c1ccccc1

Start (Å)
C 0.869 -0.089 -0.425
C 1.945 -0.341 -0.916
C 3.229 -0.690 -1.526
C -0.395 0.213 0.174
C -1.253 1.147 -0.416
C -2.475 1.441 0.175
C -2.855 0.805 1.352
C -2.007 -0.128 1.940
C -0.783 -0.424 1.357
O 3.551 -2.064 -1.388
H 3.218 -0.394 -2.578
H 4.032 -0.143 -1.037
H -0.953 1.637 -1.330
H -3.130 2.167 -0.285
H -3.806 1.036 1.810
H -2.299 -0.625 2.854
H -0.117 -1.144 1.811
H 2.790 -2.573 -1.675

Saddle point (Å), 80 kcal/mol above the start
C 0.996 -0.115 -0.481
C 2.080 0.151 -1.048
C 3.365 -0.288 -1.638
C -0.300 0.055 0.129
C -1.215 0.960 -0.416
C -2.461 1.120 0.175
C -2.797 0.385 1.308
C -1.887 -0.516 1.849
C -0.642 -0.689 1.260
O 3.121 -1.618 -1.405
H 3.430 0.018 -2.691
H 4.208 0.154 -1.090
H -0.949 1.524 -1.298
H -3.168 1.818 -0.248
H -3.768 0.513 1.766
H -2.147 -1.090 2.728
H 0.069 -1.390 1.674
H 1.625 -1.164 -0.679

Product (Å), +6 kcal/mol from the start
C 1.162 -1.081 -0.306
C 1.912 -0.530 -1.250
C 2.333 0.462 -2.191
C -0.028 -0.460 0.279
C -0.509 0.791 -0.126
C -1.647 1.333 0.454
C -2.331 0.642 1.450
C -1.862 -0.599 1.862
C -0.723 -1.144 1.282
O 3.020 -0.830 -1.967
H 1.845 0.536 -3.154
H 2.898 1.321 -1.857
H 0.008 1.340 -0.901
H -2.004 2.299 0.125
H -3.218 1.067 1.898
H -2.384 -1.148 2.634
H -0.364 -2.112 1.605
H 1.453 -2.059 0.055

Bond lengths, start to saddle to product (Å; atoms in order): O10–H18 0.96, 1.72, 2.84; C1–H18 3.38, 1.24, 1.08; C2–O10 2.40, 2.08, 1.35


C=C1C(C)=NC/C1=C/C → C=CC1=C(C)C(C)=NC1 ([1,5] hydrogen shift)

Start (Å)
C 1.191 0.190 1.289
C 0.097 0.047 0.521
C -0.055 -0.167 -0.922
C 0.874 -0.188 -1.887
C 2.345 0.007 -1.686
C -1.544 -0.334 -1.147
N -2.193 -0.139 0.151
C -1.290 0.062 1.040
C -1.623 0.286 2.475
H 2.191 0.154 0.892
H 1.088 0.335 2.356
H 0.534 -0.354 -2.903
H 2.551 0.941 -1.160
H 2.870 0.034 -2.638
H 2.778 -0.799 -1.089
H -1.944 0.388 -1.860
H -1.798 -1.329 -1.515
H -1.221 1.239 2.816
H -1.184 -0.496 3.095
H -2.702 0.282 2.602

Saddle point (Å), 35 kcal/mol above the start
C 1.293 0.225 0.991
C 0.022 0.216 0.378
C -0.207 0.379 -0.995
C 0.838 0.238 -1.896
C 2.181 0.345 -1.463
C -1.672 0.138 -1.220
N -2.218 -0.289 0.067
C -1.256 -0.281 0.923
C -1.440 -0.692 2.342
H 1.869 1.141 0.990
H 1.388 -0.324 1.925
H 0.619 -0.214 -2.857
H 2.032 -0.180 -0.171
H 2.509 1.282 -1.027
H 2.935 -0.100 -2.104
H -2.201 1.036 -1.547
H -1.858 -0.635 -1.966
H -1.206 0.133 3.015
H -0.768 -1.514 2.591
H -2.467 -1.011 2.502

Product (Å), -4 kcal/mol from the start
C 1.376 -0.045 1.136
C 0.106 -0.076 0.351
C -0.079 0.018 -0.987
C 0.883 0.190 -2.063
C 2.094 0.755 -1.964
C -1.552 -0.128 -1.234
N -2.183 -0.289 0.066
C -1.233 -0.261 0.937
C -1.491 -0.409 2.398
H 1.645 0.974 1.419
H 1.281 -0.623 2.054
H 0.562 -0.160 -3.039
H 2.200 -0.453 0.553
H 2.460 1.169 -1.035
H 2.734 0.833 -2.829
H -1.976 0.741 -1.742
H -1.775 -1.000 -1.855
H -1.126 0.459 2.947
H -0.976 -1.284 2.795
H -2.558 -0.519 2.568

Changing bonds at start, saddle and product (Å; atoms numbered as listed): C5–H13 1.09, 1.40, 2.79; C1–H13 2.90, 1.44, 1.09